Easiest reactions found, calculated (electronic energies, gas phase; reactants and products apart; closed-shell steps only; machine-learned potential)

From CC(C)OCN.NCCC1=CN1

| product | reaction energy (kcal/mol) | barrier (kcal/mol) | kind |
|---|---|---|---|
| C[C@@H](C[C@]1(CCN)[CH-][NH2+]1)OCN | -11.3 ± 0.8 | 59.6 ± 0.9 | addition |

From CC1COPC1.CNC(F)N=O

| product | reaction energy (kcal/mol) | barrier (kcal/mol) | kind |
|---|---|---|---|
| C[C@@H](CO)CPN(C)[C@@H](F)N=O | 3.2 ± 0.8 | 48.6 ± 0.8 |  |
| CC1COP(N=O)C1.CNCF | -9.2 ± 2.2 | 50.4 ± 0.9 |  |

From CN=C=C(/N=C(/C)O)OC

| product | reaction energy (kcal/mol) | barrier (kcal/mol) | kind |
|---|---|---|---|
| C/N=C\C(=N/C(C)=O)OC | -24.8 ± 0.7 | 18.4 ± 0.7 | [1,5] hydrogen shift |
| CN=C=C=NC(C)=O.CO | 30.4 ± 0.7 | 35.0 ± 0.7 | loss of methanol |
| C/N=C1\C(OC)=NC1(C)O | -7.0 ± 0.7 | 40.7 ± 0.7 | ring closure (ring of 4) |
| C=O.CN=C=C=NC(C)O | 39.5 ± 0.7 | 68.2 ± 0.7 | loss of formaldehyde |
| C=C(O)NC(=C=NC)OC | 16.4 ± 0.7 | 71.9 ± 0.7 | [1,3] hydrogen shift |

From C=C(N)BCC.CP1C=CON1

| product | reaction energy (kcal/mol) | barrier (kcal/mol) | kind |
|---|---|---|---|
| CC[BH-]1C(=[NH2+])CC2ONP(C)C12 | -28.8 ± 0.8 | 12.0 ± 0.8 | [3+2] cycloaddition |

From O=C1CCC(S)=C1Br

| product | reaction energy (kcal/mol) | barrier (kcal/mol) | kind |
|---|---|---|---|
| O=C1CCC(=S)C1Br | 8.8 ± 0.6 | 57.5 ± 0.6 |  |
| CCC(=O)C(Br)=C=S | 25.8 ± 0.6 | 76.0 ± 0.6 |  |
| OC1=CCC(S)=C1Br | 14.6 ± 0.6 | 77.5 ± 0.6 | [1,3] hydrogen shift |
| O=C1C[C@@H]2[C@H](S)[C@]12Br | 39.0 ± 0.6 | 81.0 ± 2.1 |  |
| O=C=CC/C(S)=C/Br | 31.1 ± 0.6 | 82.6 ± 0.6 |  |
| OC1=C(Br)C(S)=CC1 | 15.4 ± 0.6 | 103.1 ± 0.6 | [1,5] hydrogen shift |

From CN(C)C.c1c[nH]c(C2CO2)c1

| product | reaction energy (kcal/mol) | barrier (kcal/mol) | kind |
|---|---|---|---|
| CC(OCN(C)C)c1ccc[nH]1 | -33.2 ± 0.8 | 68.9 ± 0.8 |  |
| CN(C)C[C@@H]1CC=C([C@H]2CO2)N1 | -3.1 ± 0.8 | 97.9 ± 0.9 | addition |

From C=CO.[SiH3]c1ccc[nH]1

| product | reaction energy (kcal/mol) | barrier (kcal/mol) | kind |
|---|---|---|---|
| O[C@@H]1C[C@@]2([SiH3])C=C[C@@H]1N2 | 0.3 ± 0.6 | 32.6 ± 0.6 | [4+2] cycloaddition |
| O[C@@H]1C[C@]2([SiH3])C=C[C@H]1N2 | 2.8 ± 0.6 | 34.5 ± 0.7 | [4+2] cycloaddition |
| O=CCC1([SiH3])CC=CN1 | -1.6 ± 0.6 | 35.9 ± 0.6 | addition |
| O=CC[C@@H]1C=CN[C@H]1[SiH3] | -1.5 ± 0.6 | 35.9 ± 0.6 | addition |
| O=CCC1C=C([SiH3])NC1 | -5.0 ± 0.6 | 39.5 ± 0.6 | addition |
| C[C@@H](O)[C@@H]1C=CN=C1[SiH3] | -4.8 ± 0.6 | 43.0 ± 0.6 | addition |
| C[C@@H](O)[C@@H]1C=NC([SiH3])=C1 | -4.7 ± 0.6 | 44.9 ± 0.6 | addition |
| C=CO[SiH2]C1C=CCN1 | -18.8 ± 0.6 | 46.8 ± 0.7 |  |
| C[C@@H](O)[C@@H]1C=CNC1=[SiH2] | 16.1 ± 0.6 | 49.7 ± 0.6 | addition |
| C=C(O)C1([SiH3])C=CCN1 | 3.9 ± 0.6 | 62.3 ± 0.6 | addition |

From C=C[B-]12C[S+]1C2COC

| product | reaction energy (kcal/mol) | barrier (kcal/mol) | kind |
|---|---|---|---|
| C=C[B-]12CSC1C[O+]2C | 8.2 ± 0.6 | 10.9 ± 0.6 | [1,4] shift of a group |
| C=CBCS/C=C\OC | 20.5 ± 0.7 | 34.6 ± 0.6 |  |
| C=CB(/C=C\OC)CS | 1.6 ± 0.7 | 48.2 ± 0.6 |  |
| C=CB1COCCSC1 | -5.3 ± 0.6 | 59.0 ± 0.6 |  |